Isomers, calculated energies in kcal/mol (gas phase, electronic energies; best shapes found; from a machine-learned potential, ±0.7 kcal/mol)

isomer,energy
C=N/C=C(Cl)\C(C#N)=C(\C)S,0.0
C=C(S)/C(C#N)=C(Cl)/C=N/C,4.3
CC(=S)C1(C#N)C(Cl)=CN1C,22.4
C=C(S)C1(C#N)C(Cl)=CN1C,25.8
C=C1SN[C]C12C(Cl)=CN2C,63.4

isomer,energy
O=C=C=C(F)N=C=O,0.0
O=C=C1C(=O)N=C1F,10.7
O=C1N=C(F)C12[C]O2,72.6

isomer,energy
C=C[Si]1(C)C(=O)CCN1C,0.0
C=C[SiH]1CN(C)CCC1=O,29.1
C=C[SiH]1CN(C)CC=C1O,33.1
CN1CCC(=O)[Si]2(CC2)C1,37.7
C=C[Si](=C=O)CN(C)CC,58.4
C=C[Si-]1C[N+]1(C)CCC=O,58.8

isomer,energy
O=c1ccso1,0.0
O=C=CC=S=O,25.1
O=C1OC1C=S,32.3
O=C1C[C]SO1,38.3
C#CC(=O)OS,46.1
OC1=C=CSO1,53.1